Computed activation energies (electronic energies, gas phase; relative to separate molecules; closed-shell steps only; from a machine-learned potential)

{
  "reactant": "C=C1C(C)N1O.CC(O)C(F)F",
  "reactions_ev": [
    {
      "product": "C[C@@H]1[C@@H](CO[C@H](C)C(F)F)N1O",
      "barrier": 2.38,
      "error": 0.04,
      "type": "addition"
    },
    {
      "product": "C[C@@H]1[C@H](CO[C@H](C)C(F)F)N1O",
      "barrier": 2.45,
      "error": 0.04,
      "type": "addition"
    }
  ]
}

---

{
  "reactant": "C[C@@]12C=C[C@@H](NC1)S2",
  "reactions_ev": [
    {
      "product": "C=N.Cc1cccs1",
      "barrier": 1.34,
      "error": 0.03,
      "type": "retro-[4+2] cycloaddition"
    },
    {
      "product": "CC1=C[C@@H]2S[C@@H]2NC1",
      "barrier": 1.53,
      "error": 0.09,
      "type": "[1,3] shift of a group"
    }
  ]
}

---

{
  "reactant": "CN(C)OC(N)C(Cl)=C=O",
  "reactions_ev": [
    {
      "product": "CN(C)OC=N.O=C=CCl",
      "barrier": 2.2,
      "error": 0.03
    },
    {
      "product": "CN1CC(=O)[C@@H](Cl)[C@@H](N)O1",
      "barrier": 2.77,
      "error": 0.03
    },
    {
      "product": "CN(C)O[C@@H]1NC(=O)[C@@H]1Cl",
      "barrier": 3.07,
      "error": 0.03
    }
  ]
}

---

{
  "reactant": "CC(=O)C1(CCl)CON1",
  "reactions_ev": [
    {
      "product": "C=O.CC(=O)C(=N)CCl",
      "barrier": 1.74,
      "error": 0.09,
      "type": "retro-[2+2] cycloaddition"
    }
  ]
}